Calculated relative energies of isomers, kcal/mol (gas phase, no zero-point energy; best shapes found)

O=C1CCCCO1  0.0
O=CC1CCCO1  21.9 ± 0.3
C=CCC(O)C=O  29.0 ± 0.3
O/C=C1\CCCO1  29.4 ± 0.3
C1COC2(C1)CO2  36.4 ± 0.3
O[C@@H]1[C@H]2CC[C@@H]1O2  40.5 ± 0.3
C=CCO/C=C\O  47.8 ± 0.3
CCCOC=C=O  48.5 ± 0.3

---

C[C@H](CF)[C@H]1O[C@H](O)CN1O  0.0
C[C@H](CF)[C@@H](O)N(O)CC=O  7.6 ± 0.8
C[C@H](CF)[C@@H](O)N(O)/C=C\O  16.1 ± 0.8